Lowest calculated barriers found (electronic energies, gas phase; products apart; closed-shell steps only; machine-learned potential, ±0.02 eV)

reactant: CCC(CBr)SC
product: Br.C=C(CC)SC
barrier: 2.51 eV
reaction energy: +0.79 eV

reactant: CCC(CBr)SC
product: CC/C=C/Br.CS
barrier: 3.26 eV
reaction energy: +1.11 eV

reactant: CCC(CBr)SC
product: CSCC(C)CBr
barrier: 4.43 eV
reaction energy: +0.01 eV